CSCN=C=N with 9 partners: lowest computed barriers found (electronic energies, gas phase; relative to separate molecules; products in contact; closed-shell steps only; machine-learned potential)

| partner | products | barrier (kJ/mol) | reaction energy (kJ/mol) |
|---|---|---|---|
| hydrogen bromide | CSC/N=C(/N)Br | 42 ± 2 | -83 ± 2 |
| dimethylamine | CSC/N=C(\[NH-])[NH+](C)C | 58 ± 3 | -4 ± 3 |
| methyl vinyl ether | COC(C)N(C#N)CSC | 103 ± 3 | -109 ± 3 |
| ethanol | CCO/C(N)=N/CSC | 131 ± 3 | -121 ± 3 |
| cyclopentadiene | CSCNC(=N)C1C=CC=C1 | 137 ± 3 | -99 ± 3 |
| hydroxylamine | CSC/N=C(/N)ON | 153 ± 2 | -95 ± 2 |
| 1-methoxybutadiene | CO/C=C/CCN(C#N)CSC | 168 ± 4 | -83 ± 4 |
| 2-methoxybutadiene | C=C(OC)C(C)C(=N)/N=C/SC | 179 ± 9 | -118 ± 4 |
| trimethylamine | C[N+](C)(C)CN=C=N.C[S-] | 266 ± 3 | 112 ± 3 |